Isomers by computed energy, kcal/mol (electronic energies, gas phase; best shapes found; from a machine-learned potential)

C=CC1=C/C(=C(\C)Cl)C1=C < C=CC1C=C(C(=C)Cl)C1=C < C=C(Cl)C1=C[C@H]2C=C[C@@]12C < C=CC1=CC(C(=C)Cl)=C1C < C=C(Cl)C1=C2CC[C@@H]3[C@H]1[C@H]23
0.0, 5.8 ± 0.7, 14.8 ± 0.7, 27.4 ± 0.7, 30.8 ± 0.7

---

O=c1[nH]c(Br)c(F)o1 < N=C(C(=O)F)C(=O)Br < O=C=N/C(Br)=C(\O)F < O=C(F)C1(Br)NC1=O < N=C1OC1(Br)C(=O)F
0.0, 0.1 ± 0.6, 6.0 ± 0.6, 21.6 ± 0.6, 30.0 ± 0.6

---

CC1(C)CCCC1(O)C(=O)Br < CC(C)CCCC(=O)C(=O)Br < CC1(C)CCC[C@]12O[C@@]2(O)Br
0.0, 11.3 ± 0.8, 23.7 ± 0.8

---

CS[C@](N)(F)[C@@](N)(O)C(C)=S < CS[C@](N)(F)[C@@]1(N)O[C@@]1(C)S < CS[C@](N)(F)[C@]1(O)N[C@]1(C)S
0.0, 12.7 ± 0.8, 20.0 ± 0.8

---

CN(C)/C=C/CCl < C=CC(Cl)N(C)C < CN(C)C/C=C/Cl
0.0, 1.1 ± 0.5, 6.5 ± 0.5

---

N/N=C/N=C(/N=S)NBr < N=NCN/C(N=S)=N\Br < N=NC/N=C(\N=S)NBr < NN1CN1/C(N=S)=N\Br
0.0, 7.2 ± 2.1, 13.5 ± 2.1, 39.7 ± 2.1